Isomers, calculated energies in kcal/mol (gas phase, no zero-point energy; best shapes found; machine-learned potential, ±0.6 kcal/mol)

CC(CC(N)=O)P(=O)(O)O  0
CC(CC(=N)O)P(=O)(O)O  14
CC1CC(N)(O)OP1(=O)O  16
CC(/C=C(/N)O)P(=O)(O)O  21
CC(CC(N)=O)=P(O)(O)O  42

Cc1ncccc1O  0
CC1=NCC=CC1=O  17
CC1=NC=CCC1=O  20
CC1N=CC=CC1=O  21
C=C1N=CCC=C1O  28
Cc1[nH+][c-]ccc1O  45

CC(=N)CC(C)(S)CS  0
C/C(N)=C/C(C)(S)CS  3
C[C@H](N)[C@@H]1SC[C@@]1(C)S  5

O=C1C(=S)SCC1F  0
[O-]C1=CC[S+]=C1SF  32
FOC1=CCSC1=S  77

CC(C)P(C)(C)=O  0
C=P(C)(O)C(C)C  36
CC(C)=P(C)(C)O  42
CC=P(C)(C)OC  52
CC1CP1(C)(C)O  62

C/N=C(\Br)C(=C=P)CS  0
C/N=C(\Br)C(P)=C=CS  4
PC1=C2CSCNC12Br  14
C=NC1(Br)C(P)=C1CS  22